Computed reactant, transition state and product (gas phase, no zero-point energy; ±0.7 kcal/mol)

OCC(C=C=NO)CF → C=O.O/N=C/C=C/CF (loss of formaldehyde)

Reactant (Å):
O -2.0 0.3 0.6
C -1.2 -0.9 0.7
C -0.0 -0.8 -0.3
C 0.9 0.4 0.1
C 0.8 1.6 -0.4
N 0.7 2.7 -0.9
O -0.2 3.6 -0.3
C 0.7 -2.1 -0.4
F 1.3 -2.4 0.9
H -1.5 1.0 0.9
H -1.8 -1.7 0.4
H -0.8 -1.0 1.7
H -0.4 -0.6 -1.3
H 1.6 0.2 0.9
H -0.1 4.3 -0.9
H 1.6 -2.0 -1.1
H 0.1 -2.9 -0.6

Transition state (Å), 45 kcal/mol above it:
O -1.9 0.3 0.7
C -1.3 -0.8 0.7
C 0.2 -0.8 -0.5
C 0.9 0.3 -0.0
C 0.2 1.6 -0.1
N 0.5 2.7 -0.5
O -0.5 3.6 -0.2
C 0.8 -2.2 -0.3
F 1.5 -2.2 0.9
H -0.9 1.2 0.4
H -1.8 -1.6 0.1
H -0.9 -1.2 1.6
H -0.4 -0.7 -1.4
H 1.6 0.2 0.7
H -0.2 4.4 -0.7
H 1.6 -2.3 -1.1
H 0.1 -3.0 -0.3

Product (Å), at -1 kcal/mol:
O -2.5 -0.4 0.3
C -2.3 -0.2 1.5
C 0.4 -0.9 -1.1
C 1.0 0.0 -0.3
C 0.3 1.3 -0.0
N 0.9 2.1 0.8
O 0.1 3.2 1.0
C 1.0 -2.2 -1.5
F 2.2 -2.4 -0.9
H -0.7 1.5 -0.5
H -2.5 -1.0 2.3
H -1.8 0.8 1.9
H -0.6 -0.7 -1.6
H 1.9 -0.2 0.1
H 0.6 3.8 1.6
H 1.2 -2.3 -2.6
H 0.4 -3.0 -1.2

Bond lengths, start to saddle to product (Å; atoms in order): O1–H10 0.96, 1.32, 2.78; C2–C3 1.53, 1.87, 3.81; C5–H10 2.68, 1.27, 1.09


CCCC(C)N(S)C#CO → C/C=C\CC.OC=C=NS

Reactant (Å):
C 1.8 -1.4 1.6
C 1.3 -0.3 0.7
C -0.2 -0.0 1.0
C -0.8 1.0 0.1
C -0.2 2.4 0.3
N -0.7 0.6 -1.3
S -1.4 1.7 -2.5
C -1.0 -0.7 -1.6
C -1.1 -1.9 -1.9
O -1.4 -3.1 -2.1
H 1.3 -2.3 1.3
H 2.9 -1.6 1.4
H 1.7 -1.3 2.6
H 1.5 -0.4 -0.3
H 1.9 0.6 1.0
H -0.7 -1.0 0.9
H -0.3 0.3 2.0
H -1.9 1.1 0.4
H -0.7 3.2 -0.3
H -0.2 2.7 1.3
H 0.8 2.4 -0.1
H -2.7 1.5 -2.2
H -0.6 -3.6 -2.4

Transition state (Å), 44 kcal/mol above it:
C 1.2 -1.7 1.7
C 1.2 -0.3 1.1
C -0.3 0.1 0.8
C -0.5 1.3 0.1
C 0.6 2.2 -0.3
N -1.1 0.9 -1.7
S -2.5 1.8 -2.1
C -1.2 -0.4 -1.9
C -0.9 -1.5 -1.2
O -0.5 -2.7 -1.3
H 0.8 -2.5 1.1
H 2.3 -2.0 1.9
H 0.7 -1.7 2.7
H 1.7 -0.4 0.1
H 1.7 0.4 1.7
H -0.7 -0.9 -0.0
H -1.0 -0.1 1.6
H -1.5 1.8 0.3
H 0.2 3.0 -0.9
H 1.0 2.7 0.6
H 1.4 1.7 -0.8
H -3.5 1.0 -1.7
H 0.1 -2.8 -2.1

Product (Å), at -1 kcal/mol:
C 1.2 -1.7 2.0
C 1.2 -0.3 1.5
C -0.1 0.3 1.4
C -0.4 1.5 0.7
C 0.6 2.3 0.0
N -0.9 0.8 -2.7
S -2.3 1.8 -2.7
C -0.9 -0.3 -2.1
C -0.8 -1.5 -1.6
O -1.0 -2.7 -2.2
H 0.6 -2.4 1.4
H 2.2 -2.2 2.1
H 0.7 -1.7 3.0
H 1.7 -0.3 0.5
H 1.9 0.3 2.1
H -0.6 -1.6 -0.5
H -0.9 -0.2 1.8
H -1.4 1.8 0.7
H 0.3 2.5 -1.0
H 0.6 3.3 0.5
H 1.6 1.9 0.1
H -3.1 1.0 -2.0
H -1.1 -2.5 -3.2

Bond lengths, start to saddle to product (Å; atoms in order): C3–H16 1.09, 1.37, 2.77; C4–N6 1.49, 1.96, 3.49; C9–H16 2.90, 1.32, 1.08